Calculated reactions, lowest barriers found (gas phase, no zero-point energy; products apart; closed-shell steps only; machine-learned potential, ±3 kJ/mol)

**CC/C(C)=N/C(O)NN**
→ CC/C(C)=N/C=N\N.O: activation energy 204 kJ/mol   ΔE 17 kJ/mol
→ C=C(CC)/N=C\O.NN: activation energy 208 kJ/mol   ΔE 78 kJ/mol
→ CCC(C)=N.N/N=C\O: activation energy 215 kJ/mol   ΔE 27 kJ/mol
→ C=C(CC)/N=C\NN.O: activation energy 227 kJ/mol   ΔE 62 kJ/mol
→ C/C=C(/C)NC(O)NN: activation energy 299 kJ/mol   ΔE 14 kJ/mol